[4+2] cycloaddition: 6 computed examples (electronic energies, gas phase; relative to separate molecules; ±0.8 kcal/mol)

reaction energy in kcal/mol
C#CC(F)=S.O=NCC1CC1 → FC1=C=CON(CC2CC2)S1: -7.0
C=CC(=N)C#N.N#CC(=N)O → N#CC(=N)C1CNC(O)=C=N1: +29.5
CSC(O)C=S.[S-]c1c[nH+]oc1 → CSC(O)C1SC2O[NH+]1C=C2[S-]: -6.2
C=CPC.O=C=CC(F)=S → CPC1CC(=O)C=C(F)S1: -39.7
C=C(C=O)SC.Cc1ccc(F)o1 → CSC1=CO[C@@]2(C)OC(F)=C[C@H]2C1: -17.3
C=C(C#N)CO.O=C1SC1(O)F → OCC1=C=N[C@@]2(OC1)S[C@@]2(O)F: +32.8